Calculated relative energies of isomers, kJ/mol (gas phase, electronic energies; best shapes found; machine-learned potential, ±3 kJ/mol)

C/C=N/NC(=O)SC < C/C=N\NC(=O)SC < CC1NN(C)C(=S)O1 < C/C=[NH+]\N=C(/[O-])SC < CSC1=NNC(C)O1
0, 6, 19, 32, 42

O=C(F)/C=C\C=C/C(=O)Cl < O=C(Cl)/C=C1\CC=C(F)O1 < O/C(Cl)=C\c1ccc(F)o1
0, 47, 75

Cc1ccc(CC(=N)CCl)cc1 < Cc1ccc(C/C(N)=C\Cl)cc1 < CC1=C[C@H]2N[C@@H](CCl)C=C2C=C1 < CC1=C[C@H]2[C@@H](C=C1)[C@@H]2C(=N)CCl
0, 12, 106, 136

CC(=S)/C(=C/O)CNO < CC1(S)ONC/C1=C\O < CC1=C(C(O)S)CNO1 < C=C(S)/C(=C/O)CNO < CC1(S)O[NH2+]C/C1=C\[O-] < C/C([SH2+])=C(\[CH-]O)CN=O
0, 2, 7, 39, 141, 334

FC1=NCC/C(=C/SCl)C1Br < FC1(Br)C=C(C=S)CCN1Cl < F[C@]12SC=C(CCN1Cl)[C@@H]2Br
0, 112, 196

SN1CCOC1Br < S/N=C/OCCBr < SOCC/N=C/Br < OCCN(S)[C]Br
0, 23, 90, 167